Computed reactant, transition state and product (gas phase, no zero-point energy; machine-learned potential, ±0.6 kcal/mol)

CC(C#N)N(C)CNO → C=NO.CNC(C)C#N

Reactant (Å):
C -1.434 0.566 1.647
C -0.480 -0.219 0.753
C 0.627 -0.787 1.565
N 1.532 -1.180 2.168
N 0.030 0.580 -0.359
C 0.859 1.699 0.079
C 0.747 -0.224 -1.347
N -0.084 -1.019 -2.221
O -0.580 -2.168 -1.507
H -0.918 1.334 2.217
H -2.194 1.033 1.025
H -1.915 -0.109 2.352
H -1.014 -1.063 0.324
H 1.763 1.379 0.612
H 1.155 2.275 -0.795
H 0.287 2.354 0.731
H 1.278 0.475 -1.994
H 1.485 -0.896 -0.893
H -0.923 -0.485 -2.424
H -0.259 -2.897 -2.041

Transition state (Å), 53.9 kcal/mol above it:
C -1.469 0.347 1.518
C -0.298 -0.344 0.833
C 0.814 -0.561 1.770
N 1.702 -0.691 2.500
N 0.185 0.405 -0.348
C 0.809 1.701 -0.060
C 0.913 -0.511 -1.402
N -0.160 -0.735 -2.292
O -0.909 -1.868 -1.674
H -1.178 1.296 1.959
H -2.260 0.512 0.788
H -1.852 -0.292 2.310
H -0.618 -1.311 0.447
H 1.715 1.568 0.528
H 1.057 2.170 -1.009
H 0.117 2.341 0.480
H 1.672 0.119 -1.864
H 1.344 -1.374 -0.895
H -0.582 0.318 -1.268
H -1.041 -2.441 -2.429

Product (Å), at +7.8 kcal/mol:
C -1.513 0.254 1.622
C -0.286 -0.111 0.781
C 0.841 -0.456 1.668
N 1.717 -0.714 2.377
N 0.170 0.892 -0.173
C 0.406 2.215 0.387
C 1.411 -1.332 -2.181
N 0.304 -1.604 -2.745
O -0.562 -2.249 -1.841
H -1.313 1.106 2.268
H -2.342 0.502 0.960
H -1.804 -0.586 2.249
H -0.512 -1.008 0.203
H 1.170 2.140 1.161
H 0.790 2.861 -0.398
H -0.479 2.689 0.823
H 2.140 -0.817 -2.786
H 1.625 -1.589 -1.150
H -0.493 0.935 -0.934
H -1.308 -2.478 -2.398

Changing bonds at start, saddle and product (Å; atoms numbered as listed): N5–C7 1.46, 1.57, 3.24; N8–H19 1.01, 1.53, 3.22; N5–H19 2.51, 1.20, 1.01